Computed barriers for different R in [R]C(O)C(C)O (loss of ethanol) (electronic energies, gas phase; products apart; closed-shell steps only; lowest routes found)

R = 4-aminophenyl: C[C@@H](O)[C@@H](O)c1ccc(N)cc1 → CCO.Nc1ccc(C=O)cc1

barrier, reaction energy (kJ/mol)
- ethyl  418 ± 1  74 ± 1
- 4-pyridyl  419 ± 3  75 ± 3
- 4-methoxyphenyl  406 ± 2  58 ± 2
- 4-aminophenyl  397 ± 4  58 ± 4
- silyl  433 ± 2  98 ± 2
- H  414 ± 1  98 ± 1
- hydroxymethyl  417 ± 1  80 ± 1
- cyano  447 ± 2  113 ± 2
- 2-hydroxyethyl  429 ± 1  73 ± 1